Partners for O=C=CCF: lowest computed barriers found (gas phase, no zero-point energy; relative to the pair in contact; products in contact; from a machine-learned potential)

barrier and reaction energy in kcal/mol
acetate → CC(=O)O.[O-]C#CCF   7.5 ± 0.6   5.1 ± 0.6
nitronium → O=NOC(C#[O+])CF   15.4 ± 2.1   -38.8 ± 2.1
acetylium → C=C=O.[O+]#CCCF   18.7 ± 0.6   14.5 ± 0.6
chloride → [O-]/C(F)=C/CCl   27.5 ± 0.4   2.4 ± 0.5
bromide → [O-]/C(F)=C/CBr   28.4 ± 0.4   6.7 ± 0.5